Calculated relative energies of isomers, kcal/mol (gas phase, electronic energies; best shapes found)

isomer,energy
C=C/C(P)=C(\F)S[SiH3],0.0
C[C@H]1S[C@@](F)([SiH3])C1=P,14.1 ± 0.6
C=CC(=S)C(F)([SiH3])P,17.0 ± 0.6
FC/C=C(/P)C([SiH3])=S,17.9 ± 0.6
C=CC(F)(P)C([SiH3])=S,18.5 ± 0.6
C=C[C@]1(P)S[C@@]1(F)[SiH3],18.9 ± 0.6
C=CC(=P)C(F)([SiH3])S,19.2 ± 0.6

---

isomer,energy
C=C(CC)/N=C\SC,0.0
CSC/N=C1/CC1C,24.2 ± 0.6
CSCNC1=CC1C,38.4 ± 0.6

---

isomer,energy
C/C=C1\CC1(C)CC,0.0
CCC1(C)CC12CC2,4.8 ± 0.3
CC[C@@]12C[C@]1(CC)C2,8.1 ± 0.3
CCC1=CC1(C)CC,14.3 ± 0.3
CCC(C)(C)C1=CC1,15.1 ± 0.3

---

isomer,energy
C[C@H]1CC(=O)O[C@@H]1C(=O)CO,0.0
CC(C)=CC(=O)COC(=O)O,1.7 ± 0.4
CC(C)C1OC(=O)OCC1=O,4.8 ± 0.4
C[C@H]1C[C@]2(O)OCC(=O)[C@H]1O2,10.0 ± 0.4
CC(C)C(=O)C(=O)COC=O,11.4 ± 0.4
CC(C)C1OC(=O)OC=C1O,14.4 ± 0.4
CC(C)C1=C(O)COC(=O)O1,14.9 ± 0.4
CC(C)C(OC=O)C(=O)C=O,16.6 ± 0.5

---

isomer,energy
C/C(F)=N\C(N)C(C)C,0.0
CC(F)NC(C)(C)C=N,2.8 ± 0.6
C[C@H](F)N1[C@H](N)C1(C)C,16.5 ± 0.6

---

isomer,energy
NC1NC(=O)CO1,0.0
NCNC(=O)C=O,6.8 ± 0.5
C=NOCC(N)=O,42.4 ± 0.5
O=C1CONCN1,42.8 ± 0.5
OC1=NCNOC1,50.9 ± 0.5
C=NOCC(=N)O,54.8 ± 0.5
OC1=CONCN1,66.5 ± 0.5
C=C(O)NCN=O,75.2 ± 0.5

---

isomer,energy
CC(=O)NC1CCCO1,0.0
CC(=O)NC1CCOC1,4.3 ± 0.6
C=CCC(O)NC(C)=O,5.0 ± 0.6
CCCO/C=N/C(C)=O,11.7 ± 0.6
CCCO/C=N\C(C)=O,16.8 ± 0.6
CC(=O)/N=C/CCCO,18.2 ± 0.6
C=C(O)NC1CCCO1,24.3 ± 0.6

---

isomer,energy
C/C=C\[C@@H](S)[C@H](C=O)OC,0.0
C/C=C/[C@@H](S)[C@H](C=O)OC,0.3 ± 0.7
C=CC[C@@H](S)[C@H](C=O)OC,2.3 ± 0.7
C/C=C/[C@@H](O)[C@@H](C=S)OC,6.5 ± 0.7
C=C[C@H]1[C@@H](O)[C@H](OC)[C@@H]1S,10.6 ± 0.7

---

isomer,energy
NC(=O)C=O,0.0
N=C(O)C=O,10.7 ± 0.3
O=C1NC1O,40.8 ± 0.3

---

isomer,energy
C=CC(=O)CCC,0.0
C/C=C\CCC=O,5.9 ± 0.3
C=CCCCC=O,6.8 ± 0.3
C=CC1CCCO1,8.5 ± 0.3
C=C/C=C\CCO,15.7 ± 0.3
C[C@@H]1[C@H]2CC[C@@H]1O2,16.8 ± 0.3
C=CCC(O)C=C,16.8 ± 0.3
C=C=CCCCO,29.2 ± 0.3